Calculated start, saddle point and product (gas phase, electronic energies; ±3 kJ/mol)

CC(=O)O/C=C/P → CC(=O)OC1CP1

Reactant (Å):
C -0.08 0.13 -0.74
C -1.33 0.28 -1.19
P -1.56 0.57 -2.96
O 0.13 -0.07 0.61
C 1.42 -0.35 0.99
C 1.49 -0.45 2.48
O 2.32 -0.48 0.22
H 0.80 0.15 -1.35
H -2.15 0.24 -0.49
H -2.62 -0.34 -3.16
H -2.44 1.68 -2.86
H 0.66 -1.03 2.87
H 2.44 -0.91 2.76
H 1.43 0.55 2.90

Transition state (Å), 217 kJ/mol above it:
C -0.12 0.09 -0.84
C -1.36 0.61 -1.22
P -1.53 1.66 -2.76
O 0.15 -0.03 0.49
C 1.32 -0.65 0.84
C 1.49 -0.64 2.32
O 2.08 -1.10 0.03
H 0.67 -0.18 -1.53
H -2.09 0.71 -0.43
H -1.72 -0.07 -2.09
H -2.94 1.48 -2.79
H 0.57 -0.98 2.80
H 2.32 -1.28 2.59
H 1.68 0.37 2.65

Product (Å), at 1 kJ/mol:
C -0.61 -0.27 -0.82
C -2.07 -0.01 -0.88
P -1.04 1.32 -1.67
O -0.07 -0.17 0.47
C 1.29 -0.19 0.53
C 1.77 0.02 1.93
O 1.98 -0.35 -0.44
H -0.18 -1.06 -1.42
H -2.52 0.29 0.05
H -2.68 -0.65 -1.50
H -1.03 0.75 -2.96
H 1.07 -0.39 2.65
H 2.75 -0.42 2.04
H 1.86 1.10 2.10

Changing bonds at start, saddle and product (Å; atoms numbered as listed): P3–H10 1.41, 1.86, 2.57; C1–P3 2.71, 2.85, 1.86; C2–H10 2.44, 1.16, 1.08


C=CC(OC)OC(C)=N → CO/C=C/CNC(C)=O ([3,3] sigmatropic shift)

Reactant (Å):
C -0.59 2.71 -0.51
C -0.51 1.88 0.53
C 0.37 0.68 0.54
O -0.43 -0.51 0.38
C -0.66 -0.94 -0.88
N -0.20 -0.34 -1.89
C -1.51 -2.18 -0.84
O 0.98 0.59 1.77
C 1.98 -0.42 1.82
H -1.25 3.56 -0.49
H -0.02 2.53 -1.40
H -1.09 2.03 1.43
H 1.10 0.70 -0.28
H -0.47 -0.83 -2.74
H -1.73 -2.53 -1.85
H -0.98 -2.97 -0.30
H -2.43 -1.97 -0.32
H 2.44 -0.35 2.80
H 2.74 -0.25 1.05
H 1.54 -1.41 1.69

Transition state (Å), 142 kJ/mol above it:
C -0.40 1.96 -1.02
C -0.32 1.64 0.31
C 0.78 0.88 0.68
O 0.38 -0.86 -0.22
C -0.62 -0.85 -1.02
N -0.71 0.03 -1.99
C -1.73 -1.84 -0.72
O 0.91 0.48 1.94
C 2.02 -0.39 2.18
H -1.27 2.44 -1.44
H 0.50 2.01 -1.62
H -1.19 1.66 0.95
H 1.69 0.91 0.09
H -1.62 -0.05 -2.45
H -2.34 -2.04 -1.60
H -1.31 -2.77 -0.35
H -2.37 -1.42 0.06
H 2.12 -0.47 3.25
H 2.93 0.03 1.75
H 1.81 -1.36 1.73

Product (Å), at -53 kJ/mol:
C -0.42 1.25 -1.07
C -0.25 1.43 0.41
C 0.85 1.01 1.03
O 0.41 -1.38 -1.31
C -0.78 -1.15 -1.44
N -1.28 0.12 -1.41
C -1.80 -2.23 -1.68
O 1.03 1.15 2.36
C 2.18 0.48 2.86
H -0.85 2.14 -1.53
H 0.54 1.06 -1.53
H -1.05 1.88 0.98
H 1.66 0.52 0.48
H -2.27 0.24 -1.39
H -2.16 -2.17 -2.70
H -1.33 -3.19 -1.52
H -2.65 -2.13 -1.01
H 2.24 0.70 3.92
H 3.08 0.85 2.37
H 2.11 -0.59 2.71

Bond lengths, start to saddle to product (Å; atoms in order): C3–O4 1.45, 2.00, 3.36; C1–N6 3.37, 2.18, 1.46